Computed reactions and their energies (gas phase, no zero-point energy; relative to the pair in contact; products in contact; ±0.5 kcal/mol)

CS(=O)[CH:1](C)[Cl:2].[BH4-:3]>>CS(=O)[CH2:1]C.[BH3:3].[Cl-:2]
broken C1-Cl2, B3-H4; formed C1-H4
reaction energy -7.9 kcal/mol

C[CH:1](Cl)[S:2](C)=O.[BH4-:3]>>C[CH2:1]Cl.C[S:2][O-].[BH3:3]
broken C1-S2, B3-H4; formed C1-H4
reaction energy 19.0 kcal/mol